Isomers, calculated energies in kcal/mol (gas phase, no zero-point energy; best shapes found; from a machine-learned potential, ±0.5 kcal/mol)

isomer,energy
CC(C)=CC(F)Cl,0.0
C=C(C)CC(F)Cl,0.2
C=C(C)C(F)CCl,1.9